Calculated reactions, lowest barriers found (gas phase, electronic energies; reactants and products apart; closed-shell steps only; machine-learned potential)

Reactions of CC1C=C1Cl.CP/C=C(/C)S

| product | barrier (kcal/mol) | reaction energy (kcal/mol) | kind |
|---|---|---|---|
| CP[C@@H](C(C)=S)[C@]1(Cl)C[C@H]1C | 15 ± 1 | -52 ± 1 | addition |
| CP[C@@H](C(C)=S)[C@@]1(Cl)C[C@@H]1C | 16 ± 1 | -52 ± 1 | addition |
| CP[C@@H](C(C)=S)[C@H]1[C@H](C)[C@@H]1Cl | 17 ± 1 | -51 ± 1 | addition |
| C/P=C/[C@@](C)(S)[C@H]1[C@H](C)[C@@H]1Cl | 18 ± 1 | -48 ± 1 | addition |
| CP[C@@H](C(C)=S)[C@@]1(Cl)C[C@H]1C | 29 ± 1 | -53 ± 1 | addition |
| CP/C=C(/C)S[C@@H]1[C@@H](C)[C@H]1Cl | 42 ± 1 | -49 ± 1 | addition |

---

Reactions of O=C1N=C=C[C@@H]2C[Si@]12F

| product | barrier (kcal/mol) | reaction energy (kcal/mol) | kind |
|---|---|---|---|
| N#C/C=C\C[Si](F)=C=O | 14 ± 1 | -34 ± 1 |  |

---

Reactions of C1OONC2(CO2)S1

| product | barrier (kcal/mol) | reaction energy (kcal/mol) | kind |
|---|---|---|---|
| C=O.O=[NH+]C1([S-])CO1 | 11 ± 1 | -1 ± 1 | retro-[4+2] cycloaddition |
| [O-][NH+]1OCSC12CO2 | 16 ± 2 | -9 ± 1 | [1,2] shift of a group |
| N=C1OCOOCS1 | 50 ± 2 | -46 ± 1 |  |

---

Reactions of C=C(OC)SC(=O)PN

| product | barrier (kcal/mol) | reaction energy (kcal/mol) | kind |
|---|---|---|---|
| COC(C)=S.NP=C=O | 38 ± 1 | 9 ± 1 |  |
| C=C(S)OC.NP=C=O | 43 ± 1 | 27 ± 1 |  |
| C=C(OC)S/C(O)=P\N | 54 ± 1 | 15 ± 1 | [1,3] hydrogen shift |
| C#COC.NPC(O)=S | 62 ± 1 | 49 ± 1 |  |
| C=C(S)OCC(=O)PN | 75 ± 1 | 6 ± 1 |  |

---

Reactions of C[C@@H](F)[C@@H]1CO1.O=C(F)F

| product | barrier (kcal/mol) | reaction energy (kcal/mol) | kind |
|---|---|---|---|
| C[C@@H](F)[C@H](CF)OC(=O)F | 52 ± 1 | -36 ± 1 |  |
| C[C@H](F)[C@H](CF)OC(=O)F | 62 ± 1 | -35 ± 1 |  |

---

Reactions of CC#CSCN

| product | barrier (kcal/mol) | reaction energy (kcal/mol) | kind |
|---|---|---|---|
| C=N.CC=C=S | 33 ± 1 | 14 ± 1 |  |
| CC(=C=S)CN | 39 ± 1 | -10 ± 1 | [1,3] shift of a group |
| C=N.CC#CS | 45 ± 1 | 25 ± 1 |  |

---

Reactions of CC(N)C(=O)C(=O)S

| product | barrier (kcal/mol) | reaction energy (kcal/mol) | kind |
|---|---|---|---|
| C[C@@H](N)[C@@]1(O)SC1=O | 29 ± 1 | 15 ± 1 |  |
| C[C@@H](N)[C@]1(O)OC1=S | 31 ± 1 | 24 ± 1 |  |
| CC(N)C(=O)C(O)=S | 37 ± 1 | 2 ± 1 | [1,3] hydrogen shift |

---

Reactions of CC(C=O)CCCO

| product | barrier (kcal/mol) | reaction energy (kcal/mol) | kind |
|---|---|---|---|
| CC(CO)CCC=O | 33 ± 1 | -1 ± 1 |  |
| C/C(=C\O)CCCO | 77 ± 1 | 10 ± 1 | [1,3] hydrogen shift |
| CCCCCOC=O | 78 ± 1 | -10 ± 1 |  |
| C[C@@H]1CC[C@H](O)[C@@H]1O | 83 ± 1 | -7 ± 1 |  |
| C=O.CCC(C)C=O | 96 ± 1 | 20 ± 1 | loss of formaldehyde |

---

Reactions of CC(O)(C=N)C(=O)C(=N)Cl

| product | barrier (kcal/mol) | reaction energy (kcal/mol) | kind |
|---|---|---|---|
| C[C@@]1(O)C(=O)C(=N)N[C@H]1Cl | 34 ± 1 | -19 ± 1 |  |
| CC(O)(C=N)C(=O)C#N.Cl | 49 ± 1 | 7 ± 1 | loss of hydrogen chloride |
| C[C@@]1(O)C=N[C@@]1(O)C(=N)Cl | 65 ± 1 | 15 ± 1 |  |
| C=C(C=N)C(=O)C(=N)Cl.O | 74 ± 1 | 15 ± 1 | loss of water |

---

Reactions of C#CN1C/C(=N\C)C1O

| product | barrier (kcal/mol) | reaction energy (kcal/mol) | kind |
|---|---|---|---|
| C=C=NC/C(C=O)=N\C | 25 ± 1 | -26 ± 1 |  |

---

Reactions of CN[C@@](O)(F)[C@H](C)OC

| product | barrier (kcal/mol) | reaction energy (kcal/mol) | kind |
|---|---|---|---|
| CNC(=O)C(C)OC.F | 16 ± 1 | -5 ± 1 | loss of hydrogen fluoride |
| C/N=C(\O)C(C)OC.F | 32 ± 1 | 13 ± 1 | loss of hydrogen fluoride |
| CN.COC(C)C(=O)F | 35 ± 1 | 10 ± 1 | loss of methylamine |
| C/N=C(\F)C(C)OC.O | 64 ± 1 | 15 ± 1 | loss of water |
| CN/C(F)=C(\C)OC.O | 68 ± 1 | 28 ± 1 | loss of water |

---

Reactions of CCB(N)CO

| product | barrier (kcal/mol) | reaction energy (kcal/mol) | kind |
|---|---|---|---|
| CC.NB1CO1 | 64 ± 1 | 12 ± 1 | loss of ethane |
| CCCB(N)O | 66 ± 1 | -41 ± 1 |  |
| CC.N=BCO | 83 ± 1 | 36 ± 1 | loss of ethane |
| C=O.CCBN | 89 ± 1 | 26 ± 1 | loss of formaldehyde |
| CCB(N)C=O.[H][H] | 92 ± 1 | 29 ± 1 | loss of hydrogen |